[4+2] cycloaddition: 5 computed examples (gas phase, no zero-point energy; relative to separate molecules; closed-shell steps only; machine-learned potential, ±1 kcal/mol)

barrier in kcal/mol
- C#CCS(=O)(=O)Cl.C=CC(=C)C → CC1=CCC(CS(=O)(=O)Cl)=CC1: 22.3
- C=CCS(=O)(=O)Cl.c1cc[nH]c1 → O=S(=O)(Cl)C[C@@H]1C[C@@H]2C=C[C@H]1N2: 26.2
- C=P.N#Cc1ccc(CS(=O)(=O)Cl)cc1 → N#C[C@]12C=C[C@](CS(=O)(=O)Cl)(C=C1)CP2: 24.3
- C=CC(=C)OC.CC(=O)NCS(=O)(=O)Cl → COC1=CCOS(=O)(Cl)(CNC(C)=O)C1: 53.0
- O=CCS(=O)(=O)Cl.c1ccncc1 → O=CCS1(=O)(Cl)OC2C=CC1N=C2: 80.7